Calculated barriers (electronic energies, gas phase; closed-shell steps only)

Start: COCC(C)(Cl)C=S
→ CO/C=C(\C)C=S.Cl: barrier 52 ± 1 kcal/mol  (loss of hydrogen chloride)
→ C=C(C=S)COC.Cl: barrier 53 ± 1 kcal/mol  (loss of hydrogen chloride)
→ C/[O+]=C/C(C)(Cl)C[S-]: barrier 57 ± 1 kcal/mol  ([1,3] hydrogen shift)
→ COC(C)(C=S)CCl: barrier 57 ± 1 kcal/mol
→ C[C@@]1(Cl)COC[C@H]1S: barrier 61 ± 1 kcal/mol
→ COCC(C)=C=S.Cl: barrier 64 ± 1 kcal/mol  (loss of hydrogen chloride)

---

Start: N#CC1(F)CS1
→ N#CC(=S)CF: barrier 67 ± 1 kcal/mol
→ N#CCC(F)=S: barrier 71 ± 2 kcal/mol
→ C=C(C#N)SF: barrier 78 ± 2 kcal/mol
→ F.N#CC1=CS1: barrier 79 ± 1 kcal/mol  (loss of hydrogen fluoride)

---

Start: C/N=C(F)/C(C)=N\CC=S
→ CN/C(F)=C(C)\N=C\C=S: barrier 29 ± 1 kcal/mol  ([1,5] hydrogen shift)
→ C/N=C(\F)C1(C)N=CCS1: barrier 42 ± 1 kcal/mol
→ C/N=C(F)/C(C)=N\C=C\S: barrier 52 ± 1 kcal/mol  ([1,3] hydrogen shift)
→ C/N=C(\F)C1(C)NC=CS1: barrier 53 ± 1 kcal/mol

---

Start: CNC(C)(F)C(=C=O)CO
→ C/N=C(/C)C(=C=O)CO.F: barrier 39 ± 1 kcal/mol  (loss of hydrogen fluoride)
→ C/C(F)=C(\C=O)CO.C=N: barrier 74 ± 1 kcal/mol
→ CNC(C)(F)C(C=O)C=O: barrier 81 ± 2 kcal/mol
→ CN[C@@]1(F)CC(=O)[C@H]1CO: barrier 84 ± 1 kcal/mol
→ C.C/N=C(\F)C(=C=O)CO: barrier 105 ± 1 kcal/mol  (loss of methane)

---

Start: CC1NCOC1=S
→ C=NC(C)C(O)=S: barrier 31 ± 1 kcal/mol
→ C=N.CC1SC1=O: barrier 48 ± 1 kcal/mol
→ CC(C=S)NC=O: barrier 75 ± 1 kcal/mol
→ C[C@@H]1N2CO[C@@]12S: barrier 87 ± 1 kcal/mol

---

Start: C=C=N/C(NC)=C(/C)C=C
→ C=C1CC=C(C)C(NC)=N1: barrier 16 ± 1 kcal/mol  (ring closure (ring of 6))
→ C=CC1(C)C[C]N=C1NC: barrier 48 ± 1 kcal/mol  (ring closure (ring of 5))